[3,3] sigmatropic shift: 6 computed examples (electronic energies, gas phase; closed-shell steps only)

(barrier, reaction energy; kJ/mol)
C=CON(CC)C(=C)C>>CC/N=C(/C)CCC=O  88 ± 3  -213 ± 3
CN1C(=C=O)COC1(C)C#N>>C/N=C1\COC(C)=C=NC1=O  223 ± 3  105 ± 3
O=C1CC(=S)C=NC1=O>>C=C1C=NC(=C=O)OS1  267 ± 9  156 ± 3
C#CSC=C=CO>>C#CC(O)C=C=S  82 ± 2  -51 ± 2
C=C1CPC(N=C=N)O1>>N=C1CC(=O)CPC=N1  136 ± 3  -72 ± 3
N=CON1C=CCC1>>O=CNC1C=NCC1  93 ± 2  -220 ± 2